Partners for ClC/C=C/Oc1ccccc1: lowest computed barriers found (electronic energies, gas phase; relative to separate molecules; closed-shell steps only; from a machine-learned potential, ±4 kJ/mol)

diazomethane: ClC[C@H]1N=NC[C@@H]1Oc1ccccc1, barrier 64 kJ/mol, ΔE -153 kJ/mol
phosphaethene: ClC/C=C/O[C@@]12C=C[C@@H](C=C1)CP2, barrier 78 kJ/mol, ΔE -16 kJ/mol
hydrogen bromide: ClCCC(Br)Oc1ccccc1, barrier 88 kJ/mol, ΔE -82 kJ/mol
methanol: COC(CCCl)Oc1ccccc1, barrier 202 kJ/mol, ΔE -100 kJ/mol
hydroxylamine: NOC(CCl)COc1ccccc1, barrier 237 kJ/mol, ΔE -72 kJ/mol